Calculated reactions, lowest barriers found (gas phase, electronic energies; relative to separate molecules; products apart, ions in contact; closed-shell steps only)

reaction, reaction energy, barrier (eV)
C=C(F)CC#CCC >> CC=C=C1CC1(C)F  0.76 ± 0.02  2.43 ± 0.03
C=C(F)CC#CCC >> CCC1=CC=C(F)C1  -1.26 ± 0.02  3.10 ± 0.02
C=C(F)CC#CCC >> CCC#C[C@@H]1C[C@@H]1F  0.52 ± 0.02  3.15 ± 0.02
C=C(F)CC#CCC >> C=C=CC#CCC.F  1.10 ± 0.03  3.24 ± 0.02
C=C(F)CC#CCC >> CCC1=CCC(F)=C1  -1.28 ± 0.02  3.53 ± 0.02
C=C(F)CC#CCC >> CCC#C/C=C(\C)F  -0.23 ± 0.02  3.63 ± 0.02
C=C(F)CC#CCC >> C#CF.C=C=CCC  2.58 ± 0.02  3.85 ± 0.02
CC1=NCC1 >> C=NC(=C)C  -0.04 ± 0.02  1.60 ± 0.02
CC1=NCC1 >> C=C1CCN1  0.27 ± 0.02  3.29 ± 0.02
CC1=NCC1 >> C=C.CC#N  -0.04 ± 0.02  3.31 ± 0.02
CC1=NCC1 >> CC1=[NH+][CH-]C1  1.93 ± 0.02  3.56 ± 0.02
CC1=NCC1 >> C=C1CC=N1.[H][H]  1.77 ± 0.02  3.71 ± 0.02
C=C(OOC)P(N)OC >> C=O.COP(N)C(C)=O  -2.46 ± 0.03  0.63 ± 0.03
C=C(OOC)P(N)OC >> C=C=O.COP=[NH2+].C[O-]  1.06 ± 0.09  1.39 ± 0.09
BrCC1C=CS1.Cn1[nH]c(=O)sc1=O >> Cn1c(=O)sc(=O)n1[C@@H]1C[C@H](CBr)S1  -1.10 ± 0.04  1.42 ± 0.04
BrCC1C=CS1.Cn1[nH]c(=O)sc1=O >> CN1N[C@@](O)([C@@H]2C=C(CBr)S2)SC1=O  -0.20 ± 0.04  2.01 ± 0.04